[1,5] hydrogen shift, calculated barrier and reaction energy (electronic energies, gas phase; closed-shell steps only)

barrier, reaction energy in kcal/mol
CC1=C2C[SiH2]C(C2)C(C)=C1C | CC1=C(C)[C@H](C)[C@H]2C=C1C[SiH2]2 | 72 ± 1 | 43 ± 2
C=C(C)C(F)/C(=C/C)C(C)=O | C=C/C(=C(/C)O)C(F)C(=C)C | 33 ± 1 | 10 ± 1
C#C/C=C(O)\C=C\C | C=C=CC(=O)/C=C/C | 76 ± 1 | -9 ± 1
CO/C(C)=C(\SC)C(N)=O | C=C(OC)/C(SC)=C(/N)O | 28 ± 1 | 15 ± 1
CCC1=CC=C=CO1 | CCC1C=CC#CO1 | 77 ± 1 | 37 ± 1
CC1=C([SiH3])CCC(Br)=N1 | CC1=NC(Br)=CCC1[SiH3] | 47 ± 1 | 3 ± 1
C=C=C(O)/N=C(/C)O | C=C/C(O)=N\C(C)=O | 11 ± 1 | -31 ± 1
N=C(F)/C(F)=C\P | N/C(F)=C(/F)C=P | 24 ± 1 | 6 ± 1
O=NC1=CCCOC1O | O/N=C1/C=CCOC1O | 81 ± 1 | -14 ± 1
O=C=C1CCS/C1=N/S | O=CC1=C(N=S)SCC1 | 25 ± 1 | 12 ± 2